[R]C1=CC(=O)OC1=O with ammonia (addition): calculated barriers against R (electronic energies, gas phase; relative to separate molecules; lowest routes found; from a machine-learned potential, ±0.8 kcal/mol)

R = formyl: N.O=CC1=CC(=O)OC1=O → NC1(O)OC(=O)C=C1C=O

barrier, kcal/mol
N.O=C1C=C(C2CO2)C(=O)O1 → N[C@]1(O)OC(=O)C=C1[C@@H]1CO1: 35.9
N.O=C1C=C(OC(F)(F)F)C(=O)O1 → NC1(O)OC(=O)C=C1OC(F)(F)F: 35.8
N.O=C1C=C(c2ccc(Cl)cc2)C(=O)O1 → NC1(O)OC(=O)C=C1c1ccc(Cl)cc1: 34.2
N.O=C1C=C(c2ccc(F)cc2)C(=O)O1 → NC1(O)OC(=O)C=C1c1ccc(F)cc1: 34.4
N.O=CC1=CC(=O)OC1=O → NC1(O)OC(=O)C=C1C=O: 31.2
N.O=C1C=C(c2ccco2)C(=O)O1 → NC1(O)OC(=O)C=C1c1ccco1: 35.2
CS(=O)C1=CC(=O)OC1=O.N → CS(=O)C1=CC(=O)OC1(N)O: 36.8
N.O=C1C=C(C(F)(F)F)C(=O)O1 → NC1(O)OC(=O)C=C1C(F)(F)F: 32.1
N.N#CC1=CC(=O)OC1=O → N#CC1=CC(=O)OC1(N)O: 31.8
C=CC1=CC(=O)OC1=O.N → C=CC1=CC(=O)OC1(N)O: 35.1
N.O=C1C=C([SiH3])C(=O)O1 → NC1(O)OC(=O)C=C1[SiH3]: 35.1